Ring opening, calculated barrier and reaction energy (gas phase, electronic energies; machine-learned potential)

(barrier, reaction energy; kcal/mol)
- O=CCC1(O)C=N1 → [CH]/N=C(\O)CC=O: 47 ± 1, 16 ± 1
- CCS[C@H]1N[C@@H]1O → CCS/C=[NH+]/[CH-]O: 40 ± 1, 20 ± 1
- OB1SC/C(=C2\CO2)S1 → C=C([O-])C1=[S+]B(O)SC1: 28 ± 2, 7 ± 2
- C/C(F)=C(\F)N1CN1 → C=[NH+][N-]/C(F)=C(/C)F: 47 ± 1, -2 ± 1
- NCCO[C]C1=C(O)C1 → C=C([C]O)[C]OCCN: 32 ± 1, 14 ± 1
- CCC1=C([C@H](C)N)[C@](C)(O)C1 → C=C(CC)/C(=C(\C)O)C(C)N: 28 ± 1, -9 ± 1